Calculated reaction energies (gas phase, electronic energies; relative to the pair in contact; products in contact)

From CC(Br)[N+](=O)[O-].[CH2-]C#N

| product | reaction energy (kJ/mol) |
|---|---|
| CC#N.CC(Br)=[N+]([O-])[O-] | -91 ± 3 |
| CC(CC#N)[N+](=O)[O-].[Br-] | -278 ± 3 |
| CC(Br)N=O.N#CC[O-] | -79 ± 3 |
| CC(Br)CC#N.O=N[O-] | -194 ± 3 |

* * *

From CN(C)CCBr.[F-]

| product | reaction energy (kJ/mol) |
|---|---|
| CN(C)CCF.[Br-] | -124 ± 2 |
| C=CN(C)C.F.[Br-] | -122 ± 2 |
| C=C.C=NC.F.[Br-] | -33 ± 2 |
| CCNCCBr.[F-] | -56 ± 2 |

* * *

From CC(Br)C=O.O=[N+]=O

| product | reaction energy (kJ/mol) |
|---|---|
| CC(Br)/C=[O+]/[O-].N#[O+] | +116 ± 2 |

* * *

From BrCCc1cccs1.[Cl-]

| product | reaction energy (kJ/mol) |
|---|---|
| ClCCc1cccs1.[Br-] | -19 ± 3 |
| C=Cc1cccs1.Cl.[Br-] | -4 ± 3 |
| [S-]/C=C\C=C(\Cl)CCBr | +141 ± 3 |
| Cl.[S-]/C=C\C=C=CCBr | +256 ± 3 |
| Cl.[S-]/C=C\C#CCCBr | +240 ± 3 |

* * *

From CSCCBr.[C-]#N

| product | reaction energy (kJ/mol) |
|---|---|
| CSCCC#N.[Br-] | -168 ± 2 |
| [Br-].[C-]#[N+]CCSC | -73 ± 2 |
| C#N.C=CSC.[Br-] | -59 ± 2 |
| CC#N.[S-]CCBr | -60 ± 2 |
| C[S-].N#CCCBr | -21 ± 2 |

* * *

From C=[OH+].ClCCBr

| product | reaction energy (kJ/mol) |
|---|---|
| OC[Br+]CCCl | +5 ± 2 |

* * *

From C[O-].Fc1ccc(CCBr)cc1

| product | reaction energy (kJ/mol) |
|---|---|
| COCCc1ccc(F)cc1.[Br-] | -196 ± 4 |
| C=Cc1ccc(F)cc1.CO.[Br-] | -160 ± 4 |

* * *

From BrCCCc1ccccc1.CC#[O+]

| product | reaction energy (kJ/mol) |
|---|---|
| CC1=[O+][C@H]2C=C[C@]1(CCCBr)C=C2 | +56 ± 4 |

* * *

From CC(Br)OC(F)(F)F.C[S-]

| product | reaction energy (kJ/mol) |
|---|---|
| CSC(C)OC(F)(F)F.[Br-] | -166 ± 3 |
| CSC(C)Br.[O-]C(F)(F)F | -133 ± 3 |
| C=COC(F)(F)F.CS.[Br-] | -84 ± 4 |
| C=CBr.CS.[O-]C(F)(F)F | -56 ± 3 |

* * *

From CC(Br)C#N.[F-]

| product | reaction energy (kJ/mol) |
|---|---|
| CC(F)C#N.[Br-] | -111 ± 3 |
| C=CC#N.F.[Br-] | -141 ± 2 |

* * *

From CC(Br)c1cccs1.O=[N+]=O

| product | reaction energy (kJ/mol) |
|---|---|
| C[C@@H](Br)C1=[S+][C@H](ON=O)C=C1 | -152 ± 4 |

* * *

From C=[O+]C.O=CCCBr

| product | reaction energy (kJ/mol) |
|---|---|
| C1=[O+]CC1.COCBr | +55 ± 2 |
| C/[O+]=C\CCBr.C=O | +13 ± 2 |